Calculated relative energies of isomers, kcal/mol (electronic energies, gas phase; best shapes found)

isomer,energy
CNC1(S)N=CCN1C,0.0
C=CN(S)/C(=N/C)NC,16.6 ± 0.7
C=C[NH+]([S-])/C(=N/C)NC,32.3 ± 0.7

---

isomer,energy
O[C@@H]1C(=S)O[C@@H]2C[C@H]12,0.0
C[C@H]1OC(=S)[C@H]2O[C@H]21,1.9 ± 0.6
O=C1[C@H](S)O[C@@H]2C[C@H]12,3.5 ± 0.6
O=CC(=S)OC1CC1,11.3 ± 0.6
S[C@@]12O[C@@H]3C[C@@H]3[C@@H]1O2,25.6 ± 0.6
OC1=C([S-])[O+]=CCC1,26.6 ± 2.1
O=C(S)C(O)C1C=C1,28.1 ± 0.6
O[C@@H]1C[C@@H]1[C@@H]1OC1=S,28.4 ± 0.6
OC(=S)C(O)C1C=C1,30.4 ± 0.6
O/C=C(\S)OC1C=C1,52.5 ± 0.6

---

isomer,energy
CO[SiH](C)OC(N)=O,0.0
C[Si@@H]1OC[C@@](N)(O)O1,17.6 ± 0.6
CO[SiH](C)OC(=N)O,19.7 ± 0.6

---

isomer,energy
CC(=N)C(=O)F,0.0
C/C=N/C(=O)F,0.6 ± 0.4
[C-]#[N+]C(C)(O)F,20.9 ± 0.4
CC1=NC1(O)F,35.3 ± 0.4
CC1(F)N=C1O,36.5 ± 0.4
CC1(O)N=C1F,45.0 ± 0.4

---

isomer,energy
CC(C)N1CCC(CO)C1=O,0.0
CC(C)N1CCC(CO)=C1O,29.4 ± 0.8
CC(C)/N=C/CC(C=O)CO,32.6 ± 0.8

---

isomer,energy
CC(C)/C(N)=N/O,0.0
CC(C)C(=N)NO,9.6 ± 0.5
CC(C)/C(N)=[NH+]/[O-],11.8 ± 0.5
CC(C)=C(N)NO,20.4 ± 0.5
C/C=C(\N)N(C)O,24.6 ± 0.5
CC(C)=C([NH3+])[N-]O,61.5 ± 0.5